Computed reactions, easiest found (electronic energies, gas phase; reactants and products apart; closed-shell steps only)

CC[C@@H]1C=NO[C@H](O)CC1
1. CCC(/C=N\O)CCC=O; energy change 1.6 ± 0.7 kcal/mol   barrier 39.6 ± 0.7 kcal/mol
2. CCC(CCC=O)CN=O; energy change 18.0 ± 0.7 kcal/mol   barrier 46.1 ± 0.7 kcal/mol
3. CCC(C/C=C\O)CN=O; energy change 25.3 ± 0.7 kcal/mol   barrier 65.9 ± 0.7 kcal/mol
4. CCC(/C=N\O)C/C=C/O; energy change 9.9 ± 0.7 kcal/mol   barrier 70.2 ± 0.7 kcal/mol
5. CC[C@H]1CC[C@@H](O)OC1=N; energy change -44.2 ± 0.7 kcal/mol   barrier 77.4 ± 0.7 kcal/mol

C1=NC2=C3CC132.O=C(Br)CP
1. O=C(CP)[C@@]12[CH-][N+]#C[C@]1(Br)C2; energy change -44.7 ± 2.1 kcal/mol   barrier 12.8 ± 0.8 kcal/mol

COC(=O)CC(C)=O
1. COC(=O)/C=C(\C)O; energy change 4.9 ± 0.3 kcal/mol   barrier 59.0 ± 0.3 kcal/mol  ([1,3] hydrogen shift)
2. COC(=O)/C=C(/C)O; energy change -3.8 ± 0.3 kcal/mol   barrier 61.5 ± 0.3 kcal/mol  ([1,3] hydrogen shift)
3. C=C1CC(O)(OC)O1; energy change 35.6 ± 0.3 kcal/mol   barrier 62.5 ± 0.3 kcal/mol
4. C=C(O)OC.C=C=O; energy change 51.3 ± 0.3 kcal/mol   barrier 62.6 ± 0.3 kcal/mol  (loss of ketene)
5. CO/C(O)=C/C(C)=O; energy change 18.6 ± 0.3 kcal/mol   barrier 66.3 ± 0.3 kcal/mol  ([1,3] hydrogen shift)
6. C=C(O)CC(=O)OC; energy change 8.7 ± 0.3 kcal/mol   barrier 69.9 ± 0.3 kcal/mol  ([1,3] hydrogen shift)
7. CC(=O)C=C=O.CO; energy change 34.2 ± 0.3 kcal/mol   barrier 70.4 ± 0.3 kcal/mol  (loss of methanol)
8. C.COC(=O)C=C=O; energy change 20.2 ± 0.3 kcal/mol   barrier 89.0 ± 0.3 kcal/mol  (loss of methane)
9. C=O.CC(=O)C[C]O; energy change 84.3 ± 0.3 kcal/mol   barrier 105.6 ± 0.3 kcal/mol  (loss of formaldehyde)